Computed activation energies (gas phase, no zero-point energy; relative to separate molecules; closed-shell steps only; machine-learned potential)

# O=CC1CCC(=O)C1
1. O=C1CC/C(=C\O)C1; Ea = 72.4 ± 0.3 kcal/mol
2. O=CC1C=C(O)CC1; Ea = 75.4 ± 0.3 kcal/mol
3. O=CC1CC=C(O)C1; Ea = 75.7 ± 0.4 kcal/mol
4. CCC(C=O)C=C=O; Ea = 88.5 ± 0.3 kcal/mol
5. O=C1C[C@@H]2C[C@H]1[C@H]2O; Ea = 94.3 ± 0.3 kcal/mol

# C=C(/C=C/C)CO
1. CC1C=C(CO)C1; Ea = 46.0 ± 0.3 kcal/mol
2. C/C=C/C1(C)CO1; Ea = 66.3 ± 0.3 kcal/mol
3. C=C1COC(C)C1; Ea = 71.2 ± 0.3 kcal/mol
4. C=C/C=C(\C)CO; Ea = 75.0 ± 0.3 kcal/mol
5. C=C/C=C/C.C=O; Ea = 91.7 ± 0.3 kcal/mol

# CC#CC1CC(=S)C1
1. C=C1CC=C=C(C)S1; Ea = 36.6 ± 2.1 kcal/mol
2. CC#CC1C=C(S)C1; Ea = 58.1 ± 0.6 kcal/mol

# C=C1OC(=S)CCS1
1. O=C1CC(=S)CCS1; Ea = 54.4 ± 0.6 kcal/mol
2. C=C1OC(S)=CCS1; Ea = 56.3 ± 0.6 kcal/mol
3. C=CC(=S)OC(C)=S; Ea = 62.4 ± 0.6 kcal/mol
4. CC(=O)SCC=C=S; Ea = 62.5 ± 0.6 kcal/mol
5. C1C[C@@]23O[C@@]2(CS3)S1; Ea = 65.4 ± 2.1 kcal/mol
6. C=CC(=S)OC(=C)S; Ea = 73.0 ± 0.6 kcal/mol
7. C=COC(=S)CC=S; Ea = 81.4 ± 2.1 kcal/mol

# C=CSCCS.O=NC(=O)Cl
1. C=CSCCS[NH+]([O-])C(=O)Cl; Ea = 18.4 ± 0.8 kcal/mol
2. SCCSC1COC(Cl)=NO1; Ea = 19.9 ± 0.8 kcal/mol

# CCCC(N)=S
1. CCCC(=N)S; Ea = 38.1 ± 0.4 kcal/mol
2. CC/C=C(\N)S; Ea = 59.4 ± 0.4 kcal/mol
3. C=C.C=C(N)S; Ea = 61.9 ± 0.4 kcal/mol
4. CC/C=C(/[NH3+])[S-]; Ea = 74.8 ± 0.4 kcal/mol
5. C[C@@H]1C[C@@]1(N)S; Ea = 80.5 ± 0.4 kcal/mol
6. C=C(N)SCC; Ea = 86.3 ± 2.0 kcal/mol
7. CCC.N=C=S; Ea = 89.3 ± 0.4 kcal/mol

# CC=C=C(C)C(=N)OC
1. CC=C=C(C)C#N.CO; Ea = 64.1 ± 0.6 kcal/mol
2. CO/C(N)=C(\C)C1=CC1; Ea = 68.6 ± 0.6 kcal/mol
3. CC#CC(C)=C=N.CO; Ea = 74.8 ± 0.6 kcal/mol
4. COC1=NC(C)C=C1C; Ea = 104.2 ± 0.6 kcal/mol
5. CC=C=CC.COC#N; Ea = 104.4 ± 0.6 kcal/mol

# CC(O)(CCl)C1=CC1
1. C/C=C1\OC1(C)CCl; Ea = 59.8 ± 0.6 kcal/mol
2. CC1(CCl)OC12CC2; Ea = 70.2 ± 0.6 kcal/mol
3. C/C(=C\Cl)C1=CC1.O; Ea = 73.5 ± 0.6 kcal/mol
4. C1=CC1.CC(=O)CCl; Ea = 88.0 ± 0.6 kcal/mol
5. CC(=O)C1=CC1.CCl; Ea = 92.2 ± 0.6 kcal/mol
6. C.O=C(CCl)C1=CC1; Ea = 93.7 ± 0.6 kcal/mol